Computed reactions, easiest found (gas phase, electronic energies; products apart; closed-shell steps only; from a machine-learned potential)

C[C@H]1C[C@](CN)(ON)[C@@H]1N
→ CN.C[C@H]1C=C(ON)[C@@H]1N: barrier 116.1 ± 0.7 kcal/mol   energy change +29.3 ± 0.7 kcal/mol

* * *

O=C1ON2CO[C@H](C2)[C@H]1O
→ O=C(O)[C@H](O)[C@H]1CN=CO1: barrier 41.6 ± 0.9 kcal/mol   energy change -45.6 ± 0.7 kcal/mol
→ O=C(O)[C@H](O)[C@H]1C=NCO1: barrier 57.8 ± 0.8 kcal/mol   energy change -37.9 ± 0.7 kcal/mol
→ O=C1O[C@H]2NCO[C@H]2[C@H]1O: barrier 59.3 ± 0.7 kcal/mol   energy change -39.0 ± 0.7 kcal/mol
→ O=C=C(O)C1CN(O)CO1: barrier 80.9 ± 0.7 kcal/mol   energy change +32.7 ± 0.7 kcal/mol
→ O=C1ON2CCC1(O)OC2: barrier 88.5 ± 0.7 kcal/mol   energy change -9.6 ± 0.7 kcal/mol

* * *

CC#CC(=O)/N=N/CC
→ CC#C/C(O)=N/N1CC1: barrier 54.6 ± 0.7 kcal/mol   energy change +10.8 ± 0.6 kcal/mol
→ C=C=C=C(O)/N=N/CC: barrier 62.9 ± 0.6 kcal/mol   energy change +12.9 ± 0.6 kcal/mol
→ CC#CC(=O)N/N=C/C: barrier 63.0 ± 0.6 kcal/mol   energy change -16.6 ± 0.6 kcal/mol
→ C=C=C=C=O.CCN=N: barrier 66.8 ± 0.7 kcal/mol   energy change +32.2 ± 0.6 kcal/mol

* * *

C=C(Br)C(CC)C(=C)CF
→ C=C.C=C(/C=C(/C)Br)CF: barrier 59.4 ± 0.7 kcal/mol   energy change +24.6 ± 0.7 kcal/mol
→ C=C.C=C(Br)/C=C(/C)CF: barrier 62.5 ± 0.7 kcal/mol   energy change +25.5 ± 0.7 kcal/mol
→ Br.C=C=C(CC)C(=C)CF: barrier 67.4 ± 0.7 kcal/mol   energy change +28.3 ± 0.8 kcal/mol
→ CC[C@H]1/C(=C/F)CC[C@@H]1Br: barrier 68.6 ± 2.1 kcal/mol   energy change -18.2 ± 0.7 kcal/mol
→ Br.C#CC(CC)C(=C)CF: barrier 69.1 ± 0.7 kcal/mol   energy change +33.8 ± 0.7 kcal/mol
→ C#CCF.CC/C=C(/C)Br: barrier 71.7 ± 0.7 kcal/mol   energy change +38.4 ± 0.7 kcal/mol
→ C=C1[C@H](F)C[C@H](Br)[C@@H]1CC: barrier 74.2 ± 2.1 kcal/mol   energy change -17.9 ± 0.7 kcal/mol
→ CCC1=C(CF)CCC1Br: barrier 77.0 ± 0.7 kcal/mol   energy change -22.4 ± 0.7 kcal/mol

* * *

CC[C@H]1O[C@H]([SiH3])O[C@H]1O
→ CC[C@H](C=O)O[C@@H](O)[SiH3]: barrier 45.4 ± 0.6 kcal/mol   energy change +7.1 ± 0.6 kcal/mol
→ CC[C@@H](O)[C@H](O)OC=[SiH2]: barrier 63.1 ± 0.6 kcal/mol   energy change +26.1 ± 0.6 kcal/mol
→ CC[C@H]1[C@H](O[SiH3])O[C@H]1O: barrier 77.8 ± 2.1 kcal/mol   energy change -21.0 ± 0.6 kcal/mol
→ C[C@H]1CO[C@H]([SiH3])O[C@H]1O: barrier 92.1 ± 0.6 kcal/mol   energy change -2.6 ± 0.6 kcal/mol

* * *

CON(C)C(C)(C)C
→ C=NC(C)(C)C.CO: barrier 56.9 ± 0.6 kcal/mol   energy change -16.2 ± 0.6 kcal/mol
→ C=NOC.CC(C)C: barrier 67.1 ± 2.1 kcal/mol   energy change +10.7 ± 0.6 kcal/mol
→ COCNC(C)(C)C: barrier 83.2 ± 0.6 kcal/mol   energy change -31.1 ± 0.6 kcal/mol
→ CN(CO)C(C)(C)C: barrier 89.6 ± 2.1 kcal/mol   energy change -33.5 ± 0.6 kcal/mol